Calculated start, saddle point and product (gas phase, electronic energies; from a machine-learned potential, ±1.4 kcal/mol)

C/C(=N/N)C(C)N1C=N1 → C/C(=N/N)C(C)N=C=N

Reactant (Å):
C -1.32 1.62 0.51
C -0.10 0.91 0.02
N 0.71 1.58 -0.72
N 1.81 0.92 -1.27
C 0.09 -0.56 0.36
C -0.54 -0.97 1.67
N -0.55 -1.33 -0.73
C 0.28 -1.58 -1.82
N 0.41 -2.64 -1.17
H -2.22 1.09 0.19
H -1.33 2.63 0.11
H -1.34 1.67 1.60
H 2.26 0.28 -0.63
H 2.48 1.63 -1.54
H 1.15 -0.81 0.39
H -0.13 -0.40 2.50
H -0.35 -2.03 1.84
H -1.62 -0.83 1.65
H 0.61 -1.08 -2.73

Transition state (Å), 23 kcal/mol above it:
C -1.31 1.65 0.45
C -0.10 0.90 0.00
N 0.70 1.52 -0.80
N 1.77 0.84 -1.34
C 0.08 -0.55 0.44
C -0.59 -0.87 1.76
N -0.56 -1.36 -0.59
C 0.28 -1.80 -1.59
N 0.74 -2.88 -2.04
H -2.22 1.11 0.17
H -1.32 2.63 -0.01
H -1.33 1.77 1.54
H 2.23 0.18 -0.71
H 2.44 1.52 -1.68
H 1.15 -0.78 0.53
H -0.19 -0.24 2.55
H -0.42 -1.91 2.02
H -1.67 -0.71 1.69
H 0.61 -0.92 -2.19

Product (Å), at -55 kcal/mol:
C -1.34 1.74 0.54
C -0.14 0.97 0.07
N 0.63 1.56 -0.76
N 1.68 0.85 -1.31
C 0.05 -0.47 0.51
C -0.70 -0.83 1.78
N -0.41 -1.35 -0.57
C 0.32 -1.84 -1.41
N 0.98 -2.52 -2.19
H -2.26 1.22 0.26
H -1.34 2.72 0.07
H -1.35 1.85 1.62
H 2.11 0.17 -0.70
H 2.38 1.51 -1.62
H 1.12 -0.64 0.70
H -0.39 -0.18 2.60
H -0.49 -1.86 2.05
H -1.77 -0.72 1.64
H 1.22 -2.07 -3.07

Bond lengths, start to saddle to product (Å; atoms in order): N7-N9 1.69, 2.47, 2.44; C8-H19 1.08, 1.11, 1.90; N9-H19 2.20, 1.97, 1.01